Calculated reactions, lowest barriers found (gas phase, electronic energies; from a machine-learned potential, ±2 kJ/mol)

{"reactant": "C#CCC/C([O-])=C/C(=O)CCC", "reactions_kj_mol": [{"product": "[CH-]=C=CCC(=O)CC(=O)CCC", "barrier": 193, "reaction_energy": 119, "type": "[1,4] hydrogen shift"}]}